Calculated relative energies of isomers, kJ/mol (electronic energies, gas phase; best shapes found; machine-learned potential)

| isomer | energy |
|---|---|
| CC(=O)C(F)CCl | 0 |
| C=C(O)C(C)(F)Cl | 29 ± 2 |
| C=C(O)C(F)CCl | 45 ± 2 |
| C=C(O)C(Cl)CF | 53 ± 2 |

| isomer | energy |
|---|---|
| C=CC(O)CC | 0 |
| CC/C=C\CO | 13 ± 1 |
| CCCC1CO1 | 49 ± 1 |

| isomer | energy |
|---|---|
| CCCC(=O)CCF | 0 |
| O=CCCCCCF | 24 ± 2 |
| FCCC1CCCO1 | 26 ± 2 |
| C=CCC(O)CCF | 59 ± 2 |
| OCC/C=C/CCF | 75 ± 2 |
| OCCC/C=C/CF | 76 ± 2 |
| OCCC/C=C\CF | 80 ± 2 |

| isomer | energy |
|---|---|
| CN=[PH](O)C(C)CCl | 0 |
| CC(CCl)PN(C)O | 197 ± 2 |
| CC(CCl)[PH2]1ON1C | 267 ± 2 |

| isomer | energy |
|---|---|
| CCC1(N=N)NCCC1=O | 0 |
| CC/C(=N/N)NCC=C=O | 53 ± 3 |
| C=NC(CC)(N=N)C(C)=O | 74 ± 3 |

| isomer | energy |
|---|---|
| N#CCC(=S)NCO | 0 |
| N#C/C=C(/S)NCO | 58 ± 2 |
| N#CC/C(S)=N/CO | 62 ± 2 |
| N#CC/C(S)=N\CO | 77 ± 2 |
| N#CC/C([S-])=N/C[OH2+] | 222 ± 2 |